Calculated relative energies of isomers, kcal/mol (electronic energies, gas phase; best shapes found; machine-learned potential, ±0.8 kcal/mol)

Cc1ccc(C(N)(C#N)CBr)cc1 < C=C1C=CC(C(N)(C#N)CBr)C=C1 < Cc1ccc(C([NH3+])(C#N)[CH-]Br)cc1
0.0, 29.5, 62.4

C=CC(C)(C)C(=C)N=C < C=C=NCCC=C(C)C < C=N[C@]12CC[C@H]1C2(C)C
0.0, 2.0, 9.7